Lowest calculated barriers found (gas phase, no zero-point energy; reactants and products apart; closed-shell steps only)

From N/C=C/C1(CF)CC1
* N=CCC1(CF)CC1, activation energy 65.9 ± 0.6 kcal/mol   ΔE -0.1 ± 0.6 kcal/mol
* CC/C(=C/C=N)CF, activation energy 81.8 ± 0.6 kcal/mol   ΔE -9.1 ± 0.6 kcal/mol
From C=NC(C)(F)C=O
* CC1=NCOC1F, activation energy 35.5 ± 0.5 kcal/mol   ΔE -14.4 ± 0.5 kcal/mol
* C=NC(=C)C=O.F, activation energy 51.0 ± 0.5 kcal/mol   ΔE +14.4 ± 0.5 kcal/mol
* C#N.C/C(F)=C\O, activation energy 52.5 ± 0.5 kcal/mol   ΔE +15.7 ± 0.5 kcal/mol
* C/C(C=O)=N/CF, activation energy 62.0 ± 0.5 kcal/mol   ΔE +0.9 ± 0.5 kcal/mol
* CC1OCN=C1F, activation energy 66.7 ± 0.5 kcal/mol   ΔE -8.8 ± 0.5 kcal/mol
From O=C(S)/C=C(/O)S
* OC(=S)/C=C(\O)S, activation energy 1.5 ± 0.5 kcal/mol   ΔE -5.3 ± 0.5 kcal/mol
* O=C=CC(O)=S.S, activation energy 27.0 ± 0.5 kcal/mol   ΔE +15.8 ± 0.5 kcal/mol
* OC(=S)/C=C(/O)S, activation energy 32.8 ± 0.5 kcal/mol   ΔE +1.1 ± 0.5 kcal/mol
* O.O=C(S)C=C=S, activation energy 47.4 ± 0.5 kcal/mol   ΔE +19.2 ± 0.5 kcal/mol
* O=C=CC(=O)S.S, activation energy 47.6 ± 0.5 kcal/mol   ΔE +15.3 ± 0.5 kcal/mol
* O=C(S)CC(=O)S, activation energy 54.0 ± 0.5 kcal/mol   ΔE -8.4 ± 0.5 kcal/mol
From CC(C)=CC1CON1
* C=O.CC(C)=CC=N, activation energy 38.1 ± 2.1 kcal/mol   ΔE -31.4 ± 0.6 kcal/mol
From C/C(F)=C(/O)P.C/C=C(\Cl)CS
* CC[C@@](Cl)(CS)[C@](C)(F)C(O)=P, activation energy 33.5 ± 0.8 kcal/mol   ΔE -21.4 ± 0.8 kcal/mol
* C=C(F)[C@@](O)(P)[C@@](Cl)(CC)CS, activation energy 42.4 ± 0.9 kcal/mol   ΔE -12.3 ± 0.8 kcal/mol
* CCC(Cl)(CS)O/C(P)=C(/C)F, activation energy 53.7 ± 0.8 kcal/mol   ΔE -11.6 ± 0.8 kcal/mol
* CCC(Cl)(CS)P/C(O)=C(\C)F, activation energy 67.0 ± 0.8 kcal/mol   ΔE -23.4 ± 0.8 kcal/mol
From C=C(C)NC=N.COCC(O)S
* COCC(S)OC(C)(C)NC=N, activation energy 40.9 ± 0.8 kcal/mol   ΔE -14.5 ± 0.8 kcal/mol
* COC[C@@H](S)OC[C@H](C)NC=N, activation energy 62.9 ± 0.8 kcal/mol   ΔE -10.6 ± 0.8 kcal/mol
* COC[C@@H](S)OC[C@@H](C)NC=N, activation energy 64.6 ± 0.8 kcal/mol   ΔE -10.2 ± 0.8 kcal/mol
* CO[C@@H]([C@@H](O)S)C(C)(C)NC=N, activation energy 95.6 ± 0.8 kcal/mol   ΔE -21.8 ± 0.8 kcal/mol